Lowest calculated barriers found (electronic energies, gas phase; products apart, ions in contact; closed-shell steps only; from a machine-learned potential)

C[BH-]1N=CO[S+]1C
* [C-]#[N+][BH-](C)[S+](C)O, barrier 29 ± 1 kcal/mol, ΔE = +5 ± 1 kcal/mol
* CBN(C=O)SC, barrier 39 ± 1 kcal/mol, ΔE = -19 ± 1 kcal/mol
* C[BH-]1N(C=O)[S+]1C, barrier 41 ± 2 kcal/mol, ΔE = -3 ± 1 kcal/mol
* C/B=N/C=O.CS, barrier 48 ± 1 kcal/mol, ΔE = -6 ± 1 kcal/mol
* C=S.CB/N=C\O, barrier 64 ± 1 kcal/mol, ΔE = +12 ± 1 kcal/mol
* C[BH-]1SOC=[N+]1C, barrier 70 ± 1 kcal/mol, ΔE = -8 ± 1 kcal/mol

---

C[C+](C)CCCl
* CC(C)C1C[Cl+]1, barrier 15 ± 1 kcal/mol, ΔE = +10 ± 1 kcal/mol
* CC1CC[Cl+]C1, barrier 17 ± 1 kcal/mol, ΔE = -5 ± 1 kcal/mol
* CC(C)C[CH+]Cl, barrier 19 ± 1 kcal/mol, ΔE = +14 ± 1 kcal/mol
* C=C.C[C+](C)Cl, barrier 28 ± 1 kcal/mol, ΔE = +25 ± 1 kcal/mol
* CC[C+](C)CCl, barrier 33 ± 1 kcal/mol, ΔE = +4 ± 1 kcal/mol

---

NC(F)Cl
* Cl.N=CF, barrier 30 ± 1 kcal/mol, ΔE = +12 ± 1 kcal/mol
* F.N=CCl, barrier 47 ± 1 kcal/mol, ΔE = +12 ± 1 kcal/mol
* N=C(F)Cl.[H][H], barrier 109 ± 1 kcal/mol, ΔE = +32 ± 1 kcal/mol

---

CCC(=O)N(C)CN(C)P
* CCC(=O)N(C)C.CN=P, barrier 72 ± 2 kcal/mol, ΔE = +25 ± 1 kcal/mol
* CC.CN1CN(C)C(=O)P1, barrier 90 ± 1 kcal/mol, ΔE = +4 ± 1 kcal/mol
* CCC(=O)N(CC)CNP, barrier 111 ± 1 kcal/mol, ΔE = -8 ± 1 kcal/mol

---

CC1=CCC=C1C(C)(F)F
* CC1=C(C(C)(F)F)CC=C1, barrier 30 ± 1 kcal/mol, ΔE = +1 ± 1 kcal/mol
* CC1=C(C(C)(F)F)C=CC1, barrier 31 ± 1 kcal/mol, ΔE = +1 ± 1 kcal/mol
* C=C(F)C1=CCC=C1C.F, barrier 67 ± 1 kcal/mol, ΔE = +21 ± 1 kcal/mol

---

C=C(CC)NC(F)CBr
* C=C(CC)/N=C/CBr.F, barrier 43 ± 1 kcal/mol, ΔE = +15 ± 1 kcal/mol
* C=C(CC)N/C=C/Br.F, barrier 47 ± 1 kcal/mol, ΔE = +19 ± 1 kcal/mol
* C=C(CC)/N=C\CBr.F, barrier 50 ± 1 kcal/mol, ΔE = +17 ± 1 kcal/mol
* CCC(C)=N.F/C=C\Br, barrier 66 ± 1 kcal/mol, ΔE = +26 ± 1 kcal/mol
* CC/C(C)=N\C(F)CBr, barrier 66 ± 1 kcal/mol, ΔE = 0 ± 1 kcal/mol
* [CH-]=C(CC)[NH2+]C(F)CBr, barrier 80 ± 1 kcal/mol, ΔE = +77 ± 1 kcal/mol
* C=C(CC)/N=C/F.CBr, barrier 93 ± 2 kcal/mol, ΔE = +21 ± 1 kcal/mol